Computed reactions and their energies (gas phase, electronic energies; reactants and products apart; from a machine-learned potential, ±0.6 kcal/mol)

Reactant: C[C@H]1[C@H](N=O)[C@@H]1NO
Product: CC(/C=N\O)/C=N/O
Reaction energy: -33.1 kcal/mol

Reactant: C[C@H]1[C@H](N=O)[C@@H]1NO
Product: CC(/C=N\O)/C=[NH+]/[O-]
Reaction energy: -21.3 kcal/mol

Reactant: C[C@H]1[C@H](N=O)[C@@H]1NO
Product: C=CC(/C=N/O)NO
Reaction energy: -16.8 kcal/mol

Reactant: C[C@H]1[C@H](N=O)[C@@H]1NO
Product: C[C@@H]1C(=N)[C@H]1N=O.O
Reaction energy: -12.8 kcal/mol

* * *

Reactant: CN1C=CCO1.NC(=O)O
Product: CN1OCCC1OC(=N)O
Reaction energy: 2.6 kcal/mol

Reactant: CN1C=CCO1.NC(=O)O
Product: CN1CC(OC(=N)O)CO1
Reaction energy: 2.4 kcal/mol

Reactant: CN1C=CCO1.NC(=O)O
Product: CN1OC=CC1C(N)(O)O
Reaction energy: 2.4 kcal/mol